Addition, calculated reaction energy (gas phase, electronic energies; relative to separate molecules; closed-shell steps only; machine-learned potential)

reaction energy in kcal/mol
CSC(=O)COC(F)(F)F.O=CO | CSC(O)(COC(F)(F)F)OC=O | +2.7 ± 0.9
CC(=O)SN.CC(CN)N=S | C=C(OSNC(C)CN)SN | -4.5 ± 2.1
CCCC(=O)SC.CN | CCCC(O)(NC)SC | -0.7 ± 0.6
CSC(=O)CC1CO1.S | CS[C@@](O)(S)C[C@H]1CO1 | -0.2 ± 0.6
C=CC=C.CSC(=O)CCC(C)=O | C=CC(C)O/C(C)=C\CC(=O)SC | +0.3 ± 0.9
CS.CSC(=O)CC1CO1 | CSC(O)(CC1CO1)SC | -3.5 ± 0.7
CSCC(=O)SC.O | CSCC(O)(O)SC | +1.4 ± 0.6
CSC(=O)CNC(C)=O.O | CSC(=O)CNC(C)(O)O | +6.1 ± 0.7
C=CC(=C)OC.CSC(=O)C[SiH3] | C=C(OC)C(C)O/C(=C/[SiH3])SC | +3.2 ± 0.8
C=P.CSC(=O)CC1CC1 | C=POC(CC1CC1)SC | -16.7 ± 0.7
C=CC(=C)OC.CCC(=O)SC | CCC(=O)SCC/C=C(\C)OC | -22.4 ± 0.8
C=C/C=C\OC.CSC(=O)CCl | COC/C=C\CC(Cl)C(=O)SC | -17.9 ± 0.8
CSC(=O)CS(C)(=O)=O.P | CSC(=O)CS(C)(=O)(O)P | +50.7 ± 0.8
C/C(Br)=C1\NP1.C=CCOCF | C/C(Br)=C1/PN1C(C)COCF | -22.9 ± 0.8
CSC(=O)CCC(C)=O.P | CSC(CCC(C)=O)OP | -6.0 ± 0.7